Lowest calculated barriers found (gas phase, no zero-point energy; products apart, ions in contact; closed-shell steps only)

Start: NC(Cc1ccccc1)C(=O)O
* OC1(O)NC1Cc1ccccc1, barrier 77.9 ± 0.8 kcal/mol, reaction energy 35.3 ± 0.8 kcal/mol
* NC(=C=O)Cc1ccccc1.O, barrier 83.9 ± 0.9 kcal/mol, reaction energy 43.3 ± 0.8 kcal/mol

Start: CSNC(C(=O)O)C(F)(F)F
* C=S.NC(C(=O)O)C(F)(F)F, barrier 63.1 ± 0.8 kcal/mol, reaction energy 15.4 ± 0.8 kcal/mol
* CS/N=C/C(F)(F)F.O.[C-]#[O+], barrier 70.7 ± 0.8 kcal/mol, reaction energy 30.1 ± 0.8 kcal/mol
* CSNC(=C(O)O)C(F)(F)F, barrier 72.4 ± 0.8 kcal/mol, reaction energy 21.1 ± 0.8 kcal/mol
* CSNC(C(=O)O)=C(F)F.F, barrier 73.1 ± 0.8 kcal/mol, reaction energy 27.4 ± 0.8 kcal/mol
* CSC(=O)O.N=CC(F)(F)F, barrier 77.5 ± 0.8 kcal/mol, reaction energy 8.0 ± 0.8 kcal/mol
* CSNCC(F)(F)F.O=C=O, barrier 78.3 ± 0.8 kcal/mol, reaction energy -9.0 ± 0.8 kcal/mol
* CSNC(=C=O)C(F)(F)F.O, barrier 80.8 ± 0.8 kcal/mol, reaction energy 39.5 ± 0.8 kcal/mol

Start: C[Si](C)(C)NC(C(=O)O)C(F)F
* C[Si](C)(C)N/C(=C\F)C(=O)O.F, barrier 67.4 ± 0.8 kcal/mol, reaction energy 11.9 ± 0.8 kcal/mol
* C[Si](C)(C)[NH2+]C(C(=O)O)[C-](F)F, barrier 70.9 ± 0.8 kcal/mol, reaction energy 68.4 ± 0.8 kcal/mol
* C[Si](C)(C)NCC(F)F.O=C=O, barrier 77.6 ± 0.8 kcal/mol, reaction energy -6.4 ± 0.8 kcal/mol
* C[Si](C)(C)NC(=C=O)C(F)F.O, barrier 79.2 ± 0.9 kcal/mol, reaction energy 39.7 ± 0.8 kcal/mol
* C[Si]1(C)CC(O)(O)C(C(F)F)N1, barrier 86.4 ± 0.9 kcal/mol, reaction energy 6.4 ± 0.8 kcal/mol
* C.C=[Si](C)NC(C(=O)O)C(F)F, barrier 96.3 ± 0.8 kcal/mol, reaction energy 51.2 ± 0.8 kcal/mol

Start: NC(S)C(=O)O
* [NH3+]C([S-])C(=O)O, barrier 30.1 ± 0.4 kcal/mol, reaction energy 20.0 ± 0.4 kcal/mol
* NC1SC1(O)O, barrier 38.6 ± 0.4 kcal/mol, reaction energy 22.4 ± 0.4 kcal/mol
* N=CC(=O)O.S, barrier 46.2 ± 0.4 kcal/mol, reaction energy 18.5 ± 0.4 kcal/mol
* NC1SC1=O.O, barrier 51.1 ± 0.4 kcal/mol, reaction energy 31.4 ± 0.4 kcal/mol
* NC(S)=C(O)O, barrier 76.6 ± 0.4 kcal/mol, reaction energy 19.9 ± 0.4 kcal/mol

Start: CC#CNC(C(=O)O)c1ccccc1
* CC(=C=N)C1C=CC=C/C1=C\C(=O)O, barrier 41.3 ± 1.0 kcal/mol, reaction energy 9.5 ± 1.0 kcal/mol
* CC(=C=N)O/C(O)=C\c1ccccc1, barrier 49.5 ± 1.0 kcal/mol, reaction energy 20.8 ± 1.0 kcal/mol
* CC1=C=N[C@@H](c2ccccc2)[C@H](O)O1, barrier 85.6 ± 1.0 kcal/mol, reaction energy 35.0 ± 1.0 kcal/mol

Start: CC(C)C(NC1CC1)C(=O)O
* CC(C)C1N(C2CC2)C1(O)O, barrier 67.1 ± 0.8 kcal/mol, reaction energy 33.5 ± 0.8 kcal/mol
* C=C(C)NC(C(=O)O)C(C)C, barrier 78.1 ± 2.1 kcal/mol, reaction energy -13.7 ± 0.8 kcal/mol
* CC(C)CNC1CC1.O=C=O, barrier 78.5 ± 0.8 kcal/mol, reaction energy -2.8 ± 0.8 kcal/mol
* CC(C)C(=C=O)NC1CC1.O, barrier 87.5 ± 0.8 kcal/mol, reaction energy 42.4 ± 0.8 kcal/mol

Start: O=C(O)C(O)NB(O)O
* OB1NC(O)C(O)(O)O1, barrier 48.1 ± 0.6 kcal/mol, reaction energy 6.5 ± 0.6 kcal/mol
* NB(O)O.O=CC(=O)O, barrier 51.7 ± 0.6 kcal/mol, reaction energy 16.2 ± 0.6 kcal/mol
* OB(O)NC1OC1(O)O, barrier 54.8 ± 0.6 kcal/mol, reaction energy 30.1 ± 0.6 kcal/mol
* O.O=C(O)/C=N/B(O)O, barrier 61.5 ± 0.6 kcal/mol, reaction energy 24.0 ± 0.6 kcal/mol
* O.O=C(O)/C=N\B(O)O, barrier 64.5 ± 0.6 kcal/mol, reaction energy 22.2 ± 0.6 kcal/mol

Start: NC(OC(F)(F)F)C(=O)O
* OC1(O)NC1OC(F)(F)F, barrier 70.4 ± 0.7 kcal/mol, reaction energy 37.1 ± 0.7 kcal/mol
* NC(OC(F)(F)F)=C(O)O, barrier 75.5 ± 0.7 kcal/mol, reaction energy 22.7 ± 0.7 kcal/mol

Start: C[Si](C)(C)NC(CO)C(=O)O
* C=O.C[Si](C)(C)NC=C(O)O, barrier 48.9 ± 0.8 kcal/mol, reaction energy 48.6 ± 0.8 kcal/mol
* C=C(N[Si](C)(C)C)C(=O)O.O, barrier 64.9 ± 0.8 kcal/mol, reaction energy 5.1 ± 0.8 kcal/mol
* C[C@@]1(O)O[Si](C)(C)N[C@@H]1CO, barrier 67.8 ± 0.9 kcal/mol, reaction energy -16.0 ± 0.8 kcal/mol
* C[Si](C)(C)N.O=C(O)/C=C/O, barrier 73.8 ± 0.8 kcal/mol, reaction energy 11.9 ± 0.8 kcal/mol
* C[Si](C)(C)NCCO.O=C=O, barrier 77.5 ± 0.8 kcal/mol, reaction energy -2.7 ± 0.8 kcal/mol

Start: NC(C(=O)O)c1ccco1
* N/C=C1\CC=CO1.O=C=O, barrier 45.2 ± 0.7 kcal/mol, reaction energy 9.3 ± 0.7 kcal/mol
* N=Cc1ccco1.O.[C-]#[O+], barrier 66.8 ± 0.7 kcal/mol, reaction energy 28.6 ± 0.7 kcal/mol
* N/C=C1/C=CC(C(=O)O)O1, barrier 74.2 ± 0.7 kcal/mol, reaction energy 10.4 ± 0.7 kcal/mol
* NC(=C=O)c1ccco1.O, barrier 78.4 ± 0.7 kcal/mol, reaction energy 38.1 ± 0.7 kcal/mol
* NCc1ccco1.O=C=O, barrier 80.4 ± 0.7 kcal/mol, reaction energy -6.1 ± 0.7 kcal/mol
* N/C(C(=O)O)=C1\C=CCO1, barrier 83.8 ± 0.7 kcal/mol, reaction energy 9.0 ± 0.7 kcal/mol
* O=C(O)[C@@H]1N[C@]12CC=CO2, barrier 84.9 ± 0.7 kcal/mol, reaction energy 23.9 ± 0.7 kcal/mol

Start: CSC(Nc1cccs1)C(=O)O
* CS/C=C(/[O-])O.N=C1C=CC=[S+]1, barrier 49.2 ± 2.4 kcal/mol, reaction energy 47.3 ± 2.2 kcal/mol
* CSC1N(c2cccs2)C1(O)O, barrier 57.8 ± 0.9 kcal/mol, reaction energy 33.8 ± 0.8 kcal/mol
* CS.O=C(O)/C=N/c1cccs1, barrier 63.9 ± 0.9 kcal/mol, reaction energy 17.4 ± 0.8 kcal/mol
* CS/C=N\c1cccs1.O.[C-]#[O+], barrier 68.2 ± 0.8 kcal/mol, reaction energy 27.0 ± 0.8 kcal/mol
* CSC(/N=C1/CC=CS1)C(=O)O, barrier 76.5 ± 0.8 kcal/mol, reaction energy 9.4 ± 0.8 kcal/mol
* CSC(=C=O)Nc1cccs1.O, barrier 76.5 ± 0.8 kcal/mol, reaction energy 37.5 ± 0.8 kcal/mol

Start: CC#CC(Nc1ccc(F)cc1)C(=O)O
* CC(=C=CC(=O)O)C1C=C(F)C=CC1=N, barrier 44.2 ± 1.1 kcal/mol, reaction energy 16.2 ± 1.1 kcal/mol
* CC#C[C@@]1(Nc2ccc(F)cc2)O[C@@H]1O, barrier 57.9 ± 1.1 kcal/mol, reaction energy 33.0 ± 1.1 kcal/mol